Calculated relative energies of isomers, kJ/mol (gas phase, electronic energies; best shapes found)

C=C=C(C#N)C(C)C < C#CC(C=N)=C(C)C < C#CC(=C=N)C(C)C < C#CC1(C(C)C)C=N1
0, 62 ± 2, 109 ± 2, 185 ± 2

---

CC(=O)OC(F)C(C)C < CC(=O)OC(C)(C)CF < C[C@@H]1O[C@H](F)C(C)(C)O1 < CCOC(C)(C)C(=O)F
0, 24 ± 3, 52 ± 3, 54 ± 3

---

N#C/C(F)=C\N < N=CN=C=CF < N/C=N/C#CF < N=CNC#CF
0, 151 ± 2, 191 ± 2, 211 ± 2

---

CC1=CC(CO)C=N1 < C[C@@H]1N=C[C@H]2CO[C@@H]12 < COC1C=CN=C1C < CC1=NC=CCOC1 < C=C/C=N\C(C)C=O
0, 51 ± 2, 52 ± 2, 54 ± 2, 59 ± 2

---

C[C@@H](C=N)[C@@H](O)OCS < C[C@@H](OCS)[C@@H](O)C=N < C[C@@H]1[C@@H](O)[C@H]1NOCS
0, 14 ± 3, 222 ± 3

---

CC(=C=O)N(C)S < CN=C=C(S)OC < COC=C=[N+](C)[S-] < COC#CN(C)S
0, 46 ± 2, 135 ± 2, 172 ± 2

---

O/N=C(/CCl)C(F)=P < FC1(P)ON=C1CCl < O=N/C(CCl)=C(/F)P
0, 40 ± 2, 51 ± 2

---

O=CC1=NCCO1 < C=C/N=C(\O)C=O < O=CC(=O)N1CC1
0, 37 ± 2, 71 ± 2

---

CSC1C=NSC(C=S)=C1 < CS[C@@H]1C=C=CS[C@H]1N=S < CSC1C2N=S3C(=CS2)C13
0, 255 ± 9, 270 ± 9

---

C=C=C1CN=C1N=O < C=C=C=C(N=C)N=O < O=NC1=NCCC#C1 < C#CC1=C(N=O)N1C
0, 10 ± 9, 70 ± 9, 202 ± 9